Easiest reactions found, calculated (gas phase, electronic energies; products apart; closed-shell steps only)

{"reactant": "CC[C@@H]1OC[C@]1(C)F", "reactions_kcal_mol": [{"product": "C=C1COC1CC.F", "barrier": 64, "reaction_energy": 20, "error": 1, "type": "loss of hydrogen fluoride"}, {"product": "C/C=C/C(C)(F)CO", "barrier": 64, "reaction_energy": -9, "error": 1}, {"product": "C=O.CC/C=C(/C)F", "barrier": 68, "reaction_energy": 13, "error": 2, "type": "retro-[2+2] cycloaddition"}, {"product": "C=C(C)F.CCC=O", "barrier": 71, "reaction_energy": 6, "error": 2, "type": "retro-[2+2] cycloaddition"}, {"product": "C[C@@H]1COC[C@]1(C)F", "barrier": 92, "reaction_energy": -17, "error": 1}]}